Isomers, calculated energies in kJ/mol (gas phase, electronic energies; best shapes found; ±2 kJ/mol)

| isomer | energy |
|---|---|
| CNCC(C=O)CN | 0 |
| CNC/C(=C/O)CN | 10 |
| CNCC1(CO)CN1 | 73 |